Loss of ammonia: 6 computed examples (gas phase, no zero-point energy; products apart; closed-shell steps only; ±2 kJ/mol)

(barrier, reaction energy; kJ/mol)
NCC(N)(O)OCO>>N.NCC(=O)OCO  152  -2
CC[C@@](O)(F)[C@@H](N)O>>CCC(O)(F)C=O.N  173  72
C=C(OC)C(C)CN>>C=C(C)C(=C)OC.N  294  49
NC[C@@H]1CC[C@@H]1F>>C=C1CCC1F.N  296  69
NO[C@@H]1[C@@H]2CSC[C@@H]21>>N.O=C1[C@H]2CSC[C@@H]12  314  -96
CO[C@@H](C=N)C[C@@H](N)F>>COC(C=N)/C=C/F.N  322  115